Calculated reactions, lowest barriers found (gas phase, electronic energies; reactants and products apart; closed-shell steps only; from a machine-learned potential)

Reactions of CC[C@@]1(O)CCN[C@@H]1C
  CCNC(C)C(=O)CC   activation energy 81.6 ± 0.6 kcal/mol   energy change 4.5 ± 0.6 kcal/mol
  C.CCC1(O)C=NCC1   activation energy 88.2 ± 2.1 kcal/mol   energy change 14.2 ± 0.6 kcal/mol
  CCC12CC[NH+]1[C-]2C.O   activation energy 116.3 ± 0.6 kcal/mol   energy change 92.2 ± 0.6 kcal/mol
  C[C@@H]1CCN[C@H](C)[C@@H]1O   activation energy 121.8 ± 0.6 kcal/mol   energy change -4.9 ± 0.6 kcal/mol

Reactions of CCC[C@@H]1C[C@]1(N)C=S
  CCCC/C=C(/N)C=S   activation energy 51.3 ± 2.1 kcal/mol   energy change -10.6 ± 0.6 kcal/mol
  CCC[C@@H]1[CH-][C@]1([NH3+])C=S   activation energy 65.1 ± 0.7 kcal/mol   energy change 57.1 ± 0.7 kcal/mol
  CCC[C@@H]1C[C@]1([NH3+])[C-]=S   activation energy 66.5 ± 0.7 kcal/mol   energy change 65.3 ± 0.7 kcal/mol
  CCC[C-]1CC1([NH3+])C=S   activation energy 70.4 ± 0.6 kcal/mol   energy change 58.2 ± 0.6 kcal/mol

Reactions of C1NC2=C(C2)O1.S=C1NCSN1
  S[C@@]1([C@]23CC2=NCO3)NCSN1   activation energy 42.5 ± 0.8 kcal/mol   energy change -16.4 ± 0.8 kcal/mol

Reactions of NC(N)(N)CCl
  NCC(N)(N)Cl   activation energy 41.1 ± 0.4 kcal/mol   energy change 0.5 ± 0.4 kcal/mol
  N.N=C(N)CCl   activation energy 57.7 ± 0.4 kcal/mol   energy change 8.7 ± 0.4 kcal/mol
  CCl.N=C(N)N   activation energy 63.1 ± 0.4 kcal/mol   energy change 7.8 ± 0.4 kcal/mol
  NC(N)([NH3+])[CH-]Cl   activation energy 67.5 ± 0.4 kcal/mol   energy change 59.6 ± 0.4 kcal/mol

Reactions of O[C@]12C[C@H](CCS1)C2
  O=C1CC(CCS)C1   activation energy 57.5 ± 0.6 kcal/mol   energy change 3.0 ± 0.6 kcal/mol
  OC1=CC(CCS)C1   activation energy 62.4 ± 0.6 kcal/mol   energy change 18.1 ± 0.6 kcal/mol
  C=CCCSC(=C)O   activation energy 65.0 ± 2.1 kcal/mol   energy change 13.2 ± 0.6 kcal/mol
  CC1CCSC(=O)C1   activation energy 71.3 ± 0.6 kcal/mol   energy change -24.6 ± 0.6 kcal/mol

Reactions of C=CNCC[SiH2]N
  C=C.N=CC[SiH2]N   activation energy 50.4 ± 0.6 kcal/mol   energy change 16.7 ± 0.5 kcal/mol
  C=C[SiH2]N.CC=N   activation energy 51.8 ± 0.5 kcal/mol   energy change 16.0 ± 0.5 kcal/mol
  C[C@@H]1NCC[Si@H]1N   activation energy 53.2 ± 0.5 kcal/mol   energy change -17.4 ± 0.5 kcal/mol
  C/C=N/CC[SiH2]N   activation energy 64.2 ± 0.5 kcal/mol   energy change -5.9 ± 0.5 kcal/mol
  C1CN[SiH2]CCN1   activation energy 71.0 ± 0.5 kcal/mol   energy change -4.7 ± 0.5 kcal/mol

Reactions of O/C=C(/CF)CBr
  Br.C=C(C=O)CF   activation energy 24.0 ± 0.5 kcal/mol   energy change 11.7 ± 0.5 kcal/mol
  C=C(CBr)C(O)F   activation energy 55.4 ± 0.5 kcal/mol   energy change -4.5 ± 0.5 kcal/mol
  C=C(C=O)CBr.F   activation energy 63.6 ± 0.5 kcal/mol   energy change 3.6 ± 0.5 kcal/mol
  O=CC(CF)CBr   activation energy 64.3 ± 0.5 kcal/mol   energy change -4.6 ± 0.5 kcal/mol
  O=C/C(=C/F)CBr.[H][H]   activation energy 98.0 ± 0.6 kcal/mol   energy change 27.6 ± 0.5 kcal/mol

Reactions of CC(N)B(N)C(C)(C)C(C)C
  CC(C)C(C)(C)BN.CC=N   activation energy 66.8 ± 0.8 kcal/mol   energy change 20.9 ± 0.8 kcal/mol
  C=CB(N)C(C)(C)C(C)C.N   activation energy 70.7 ± 0.8 kcal/mol   energy change 10.7 ± 0.8 kcal/mol
  CC(C)C(C)C.CC1NB1N   activation energy 73.5 ± 0.8 kcal/mol   energy change 21.7 ± 0.8 kcal/mol

Reactions of C=C(N)N(CC)CF
  C=C([NH-])[NH+](CC)CF   activation energy 51.4 ± 0.6 kcal/mol   energy change 39.5 ± 0.6 kcal/mol
  C/C(N)=N/CF.C=C   activation energy 51.6 ± 0.6 kcal/mol   energy change 12.2 ± 0.6 kcal/mol
  CCN(CF)C(C)=N   activation energy 53.8 ± 0.6 kcal/mol   energy change -10.1 ± 0.6 kcal/mol
  C/C(N)=N\CF.C=C   activation energy 56.1 ± 0.6 kcal/mol   energy change 14.0 ± 0.6 kcal/mol
  C=C.C=C(N)NCF   activation energy 83.6 ± 0.6 kcal/mol   energy change 21.4 ± 0.6 kcal/mol
  CCC/C(N)=N/CF   activation energy 84.5 ± 0.6 kcal/mol   energy change -13.3 ± 0.6 kcal/mol

Reactions of FCC1CC=NC1=S
  C=C1CC=NC1=S.F   activation energy 60.4 ± 0.6 kcal/mol   energy change 10.0 ± 0.6 kcal/mol
  FCC1=C(S)N=CC1   activation energy 61.2 ± 0.6 kcal/mol   energy change 3.5 ± 0.6 kcal/mol
  F/C=C/CCN=C=S   activation energy 73.0 ± 2.1 kcal/mol   energy change 4.5 ± 0.6 kcal/mol
  FCC1C=CN=C1S   activation energy 75.1 ± 0.6 kcal/mol   energy change 2.8 ± 0.6 kcal/mol
  F/C=C/C/C=N\C=S   activation energy 75.9 ± 2.1 kcal/mol   energy change 23.4 ± 0.6 kcal/mol
  [C-]#[N+]C(=S)C(C)CF   activation energy 83.8 ± 0.6 kcal/mol   energy change 24.6 ± 0.6 kcal/mol
  FC1CC=NC(=S)C1   activation energy 86.5 ± 0.6 kcal/mol   energy change -0.6 ± 0.6 kcal/mol

Reactions of C1NNOOO1.N#COC=O
  N=C=O.O=CN1COOON1   activation energy 16.5 ± 0.8 kcal/mol   energy change -32.4 ± 0.8 kcal/mol

Reactions of CC(=C=O)C=O.SC1CCCS1
  CC(=C=O)[C@@H](O)S[C@@H]1CCCS1   activation energy 32.7 ± 0.9 kcal/mol   energy change -7.2 ± 0.8 kcal/mol
  C/C(=C/O)C(=O)[C@@H]1CCS[C@H]1S   activation energy 42.3 ± 0.8 kcal/mol   energy change -25.1 ± 0.8 kcal/mol